[R]C(N[Si](C)(C)C)C(=O)O (loss of carbon dioxide): calculated barriers against R (gas phase, electronic energies; products apart; closed-shell steps only; lowest routes found; ±0.8 kcal/mol)

R = difluoromethyl: C[Si](C)(C)NC(C(=O)O)C(F)F → C[Si](C)(C)NCC(F)F.O=C=O

| R | barrier (kcal/mol) | reaction energy (kcal/mol) |
|---|---|---|
| cyano | 75.2 | -7.9 |
| formyl | 75.4 | -6.0 |
| H | 77.2 | -3.2 |
| hydroxymethyl | 77.5 | -2.7 |
| difluoromethyl | 77.6 | -6.4 |